Addition, calculated barrier and reaction energy (gas phase, no zero-point energy; relative to separate molecules; closed-shell steps only; machine-learned potential)

(barrier, reaction energy; eV)
- F[C@H]1[C@H]2O[C]N12.N=C=NO → [NH-]/C(=N/O)C1=[N+]2[C@@H](F)[C@H]2O1: 0.19 ± 0.03, -0.97 ± 0.09
- C=CC1=C(S)C1.OC#CS → CC(C(O)=C=S)C1=C(S)C1: 0.56 ± 0.03, -1.70 ± 0.03
- CCC(=N)P.Oc1cnsc1 → CC[C@](N)(P)[C@@H]1SN=CC1=O: 0.59 ± 0.03, -0.49 ± 0.03
- C#C/C(Br)=C\O.O=C1NSSN1 → C#CC(Br)(C=O)C1(O)NSSN1: 1.11 ± 0.04, -0.36 ± 0.04
- O=C(F)/C=C\F.ON1NN1 → O/C(F)=C\C(F)ON1NN1: 1.21 ± 0.03, -0.17 ± 0.03
- C/C=C1\OB1O.CC(C)=C(S)Cl → C=C(C)[C@](S)(Cl)[C@]1(CC)OB1O: 1.58 ± 0.04, -1.11 ± 0.04
- C[SiH2]/C=C/O.N=C(N)CS → C[SiH2]C(CO)N/C(N)=C/S: 2.15 ± 0.03, -0.16 ± 0.03
- ClC1C=C[C]O1.N/C=C\C(=O)O → N[C@H](C=C(O)O)C1=C[C@@H](Cl)O[C]1: 2.46 ± 0.04, 0.34 ± 0.04
- C=C(Cl)NO.NC1=C(F)CC1 → C=C(Cl)NO[C@]1(F)CC[C@H]1N: 2.61 ± 0.03, -1.20 ± 0.03